Calculated start, saddle point and product (gas phase, no zero-point energy; machine-learned potential, ±3 kJ/mol)

C=C(C1C=CCN1)N(C)C → CN(C)[C@]12C[C@@H]3CN[C@H]1[C@@H]32

24
reactant, positions in Å
C -0.54 1.82 0.02
C 0.22 0.73 0.19
C 0.11 -0.43 -0.78
C -0.27 -0.06 -2.19
C -1.22 -0.88 -2.65
C -1.59 -1.88 -1.59
N -0.94 -1.39 -0.36
N 1.18 0.59 1.18
C 1.23 -0.69 1.88
C 1.33 1.70 2.09
H -0.53 2.65 0.71
H -1.19 1.89 -0.84
H 1.08 -0.94 -0.81
H 0.23 0.72 -2.75
H -1.63 -0.88 -3.65
H -2.67 -1.98 -1.44
H -1.21 -2.87 -1.85
H -1.62 -0.84 0.15
H 2.21 -0.80 2.36
H 0.46 -0.76 2.65
H 1.08 -1.52 1.19
H 2.17 1.51 2.75
H 1.52 2.61 1.54
H 0.43 1.85 2.71

24
transition state, 227 kJ/mol above the reactant
C -0.83 1.06 -0.67
C 0.16 0.28 0.03
C 0.53 -1.02 -0.65
C 0.40 -0.57 -2.06
C -0.98 -0.29 -2.10
C -1.68 -1.43 -1.36
N -0.59 -1.98 -0.51
N 0.59 0.61 1.26
C 1.27 -0.36 2.10
C 0.73 1.98 1.71
H -1.57 1.52 -0.01
H -0.54 1.76 -1.44
H 1.48 -1.45 -0.34
H 1.17 -0.02 -2.58
H -1.47 0.18 -2.94
H -2.53 -1.08 -0.78
H -2.03 -2.19 -2.06
H -0.91 -2.02 0.45
H 2.35 -0.31 1.98
H 1.03 -0.15 3.15
H 0.93 -1.37 1.87
H 1.78 2.22 1.86
H 0.31 2.64 0.96
H 0.20 2.13 2.66

24
product, 59 kJ/mol relative to the reactant
C -1.14 0.60 0.06
C 0.28 0.03 0.01
C 0.20 -1.41 -0.48
C 0.14 -0.28 -1.47
C -1.38 0.01 -1.36
C -2.00 -1.37 -1.26
N -1.04 -2.15 -0.44
N 1.44 0.47 0.69
C 1.38 0.18 2.11
C 1.72 1.88 0.45
H -1.81 0.26 0.86
H -1.13 1.69 0.05
H 1.12 -1.97 -0.41
H 0.81 -0.13 -2.30
H -1.82 0.68 -2.09
H -2.99 -1.36 -0.80
H -2.08 -1.82 -2.25
H -1.38 -2.20 0.51
H 2.32 0.45 2.58
H 0.57 0.73 2.62
H 1.21 -0.89 2.25
H 2.68 2.14 0.88
H 1.76 2.06 -0.62
H 0.96 2.55 0.89

Changing bonds at start, saddle and product (Å; atoms numbered as listed): C1-C5 3.86, 1.97, 1.56; C2-C4 2.56, 2.26, 1.52


C=C1C[C@H](Br)PS[C@H]1F → C/C(=C/F)CC(Br)P=S

16
reactant, positions in Å
C 1.25 -0.08 -1.53
C 0.73 0.27 -0.35
C 0.49 -0.71 0.76
C -1.01 -0.91 1.10
Br -1.50 -2.80 0.97
P -2.25 -0.05 0.04
S -1.46 1.90 0.10
C 0.35 1.68 -0.09
F 0.94 2.11 1.09
H 1.43 0.65 -2.30
H 1.51 -1.11 -1.74
H 0.99 -0.35 1.66
H 0.93 -1.66 0.50
H -1.22 -0.65 2.14
H -1.69 -0.48 -1.19
H 0.68 2.35 -0.88

16
transition state, 119 kJ/mol above the reactant
C 0.47 -0.19 -1.55
C 0.87 0.29 -0.27
C 0.63 -0.66 0.85
C -0.95 -0.90 1.01
Br -1.34 -2.81 0.96
P -2.08 -0.06 -0.18
S -1.45 1.82 0.19
C 0.66 1.66 0.00
F 1.09 2.11 1.20
H 0.56 0.50 -2.38
H 0.76 -1.20 -1.79
H 1.01 -0.29 1.79
H 1.07 -1.62 0.64
H -1.24 -0.56 2.00
H -0.75 -0.30 -1.41
H 0.84 2.39 -0.78

16
product, 24 kJ/mol relative to the reactant
C 0.74 -0.75 -1.55
C 0.76 0.18 -0.38
C 0.36 -0.30 0.98
C -1.14 -0.56 1.15
Br -1.69 -2.32 0.49
P -2.19 0.65 0.18
S -2.78 1.93 1.49
C 1.15 1.44 -0.57
F 1.18 2.34 0.43
H 1.17 -0.28 -2.44
H 1.31 -1.66 -1.33
H 0.62 0.46 1.72
H 0.90 -1.21 1.24
H -1.43 -0.55 2.19
H -0.28 -1.06 -1.79
H 1.47 1.87 -1.51

Bond lengths, start to saddle to product (Å; atoms in order): P6-H15 1.41, 1.82, 3.24; S7-C8 1.83, 2.13, 4.46; C1-H15 2.99, 1.23, 1.09